Easiest reactions found, calculated (electronic energies, gas phase; ±3 kJ/mol)

From C=C[C@H]1OC(F)=N[C@H]1C
→ C=CC/C(C)=N\C(=O)F: activation energy 212 kJ/mol   ΔE -43 kJ/mol
→ C=CC(C)/C=N\C(=O)F: activation energy 228 kJ/mol   ΔE -18 kJ/mol
→ C=C/N=C(/F)O/C=C/C: activation energy 243 kJ/mol   ΔE 82 kJ/mol
→ C=CC1OC(F)=[NH+][C-]1C: activation energy 364 kJ/mol   ΔE 219 kJ/mol  ([1,2] hydrogen shift)